Loss of acetaldehyde, calculated (gas phase, no zero-point energy; products apart; closed-shell steps only; machine-learned potential)

barrier, reaction energy in kcal/mol
CC(O)O/C=N/P(C)O>>CC=O.CP(O)NC=O  18 ± 1  2 ± 1
CC(O)O/C(N)=N/C(=N)O>>CC=O.N=C(O)NC(N)=O  22 ± 1  4 ± 1
CC(S)ON=S>>CC=O.S=NS  35 ± 1  -7 ± 2
C[C@H](O)[C@]1(C)OCNC1=O>>CC1=C(O)NCO1.CC=O  50 ± 1  45 ± 1
CC(O)O/C=N/P(C)O>>CC=O.CP(O)/N=C/O  67 ± 1  15 ± 1
CCOPC>>CC=O.CP  79 ± 1  22 ± 1
CC(C)C(=O)CC=O>>CC(C)=C=O.CC=O  86 ± 1  28 ± 1
C=C(OC)C(=C)C(C)O>>C=CC(=C)OC.CC=O  86 ± 1  12 ± 1
C=C(/C=C/C)C(C)O>>C=C/C=C/C.CC=O  89 ± 1  14 ± 1
C[C@H](O)[C@@H](CN)CCF>>CC=O.NCCCCF  90 ± 1  13 ± 1
C[C@H](O)CC[C@@H](Cl)[SiH2]Cl>>CC=O.CCC(Cl)[SiH2]Cl  91 ± 1  16 ± 1
C[C@@H](C[C@H](C)Cl)[C@H](C)O>>CC=O.CCCC(C)Cl  94 ± 1  14 ± 1